Loss of methane, calculated barrier and reaction energy (gas phase, electronic energies; products apart; closed-shell steps only)

barrier, reaction energy in kcal/mol
COC(C)(O)P(C)C → C.COC(=O)P(C)C: 78 ± 1, -6 ± 1
C=CCC(C)(O)OC → C.C=CCC(=O)OC: 82 ± 1, -2 ± 1
C#CCC(C)(O)OC → C.C#CCC(=O)OC: 83 ± 1, -1 ± 1
COC(C)(O)C(F)(F)F → C.COC(=O)C(F)(F)F: 85 ± 1, 4 ± 1
COC(O)CC(C)(C)C → C.CC(C)(C)CC(=O)O: 88 ± 2, -20 ± 1
CCOCCPCC → C.C=PCCOCC: 93 ± 2, 20 ± 1
COC(O)Cc1ccc(Cl)cc1 → C.O=C(O)Cc1ccc(Cl)cc1: 99 ± 1, -17 ± 1